Calculated reactions, lowest barriers found (electronic energies, gas phase; relative to separate molecules; products apart, ions in contact; closed-shell steps only; from a machine-learned potential)

N/C=C(\C=S)C(=S)S
- N=C/C(=C\S)C(=S)S: activation energy 180 ± 2 kJ/mol, ΔE = 52 ± 2 kJ/mol

N=NC#COCF
- N#[N+]/[C-]=C/OCF: activation energy 194 ± 2 kJ/mol, ΔE = -141 ± 2 kJ/mol
- C#COCF.N#N: activation energy 235 ± 2 kJ/mol, ΔE = -265 ± 2 kJ/mol
- N#CC(=N)OCF: activation energy 248 ± 2 kJ/mol, ΔE = -345 ± 2 kJ/mol

C=C[C@H](O)[C@@H]1C=CN(C)C1=O
- CN1C(=O)C=CC1C/C=C/O: activation energy 164 ± 3 kJ/mol, ΔE = -8 ± 3 kJ/mol
- Cn1cccc1OC/C=C/O: activation energy 173 ± 3 kJ/mol, ΔE = 75 ± 3 kJ/mol
- C=CC=O.CN1C=CCC1=O: activation energy 231 ± 4 kJ/mol, ΔE = 64 ± 3 kJ/mol
- C=C=CO.CN1CC=CC1=O: activation energy 282 ± 3 kJ/mol, ΔE = 163 ± 3 kJ/mol
- C=CC(O)c1ccn(C)c1O: activation energy 320 ± 3 kJ/mol, ΔE = 37 ± 3 kJ/mol
- C=C[C@@H]1O[C@@H]2CN(C)C(=O)[C@@H]21: activation energy 344 ± 3 kJ/mol, ΔE = 43 ± 3 kJ/mol
- C=C=CC1C=CN(C)C1=O.O: activation energy 353 ± 3 kJ/mol, ΔE = 114 ± 3 kJ/mol

N/N=C1\C=NC1(F)C(=O)CO
- NN=C=C/N=C(/F)C(=O)CO: activation energy 134 ± 3 kJ/mol, ΔE = 11 ± 3 kJ/mol
- N/N=C/C1(F)N=COCC1=O: activation energy 313 ± 3 kJ/mol, ΔE = -100 ± 3 kJ/mol
- NN(C(=O)CO)C1=CN=C1F: activation energy 353 ± 9 kJ/mol, ΔE = 99 ± 3 kJ/mol

CC(O)(O)C[S-]
- CC(=O)CS.[OH-]: activation energy 176 ± 2 kJ/mol, ΔE = 158 ± 2 kJ/mol
- CC(=O)C[S-].O: activation energy 191 ± 2 kJ/mol, ΔE = 8 ± 2 kJ/mol
- C.O=C([O-])CS: activation energy 269 ± 2 kJ/mol, ΔE = -8 ± 2 kJ/mol
- CC(=O)O.C[S-]: activation energy 303 ± 2 kJ/mol, ΔE = 51 ± 2 kJ/mol
- C=C(O)C[S-].O: activation energy 316 ± 2 kJ/mol, ΔE = 83 ± 2 kJ/mol

CC(N)/C=C/S.NC1=C(Cl)C1N
- C[C@H](N)[C@@H]([C]S)[C@]1(N)[C@@H](Cl)[C@H]1N: activation energy 251 ± 4 kJ/mol, ΔE = -2 ± 4 kJ/mol

C=C1CNP(C)C1C
- C=PNC/C(C)=C/C: activation energy 215 ± 2 kJ/mol, ΔE = 74 ± 2 kJ/mol
- C=PC(C)C(=C)CN: activation energy 238 ± 2 kJ/mol, ΔE = 121 ± 2 kJ/mol
- C/C=C(\C)C/N=P/C: activation energy 299 ± 2 kJ/mol, ΔE = 85 ± 2 kJ/mol
- C/C=C(\C)C/N=P\C: activation energy 315 ± 9 kJ/mol, ΔE = 85 ± 2 kJ/mol
- C=CC(=C)CNPC: activation energy 333 ± 2 kJ/mol, ΔE = 92 ± 2 kJ/mol
- C[C@H]1P2C[C@]1(C)CN2: activation energy 396 ± 2 kJ/mol, ΔE = 7 ± 2 kJ/mol

CC1=CCOC1(C)Cl
- Cc1ccoc1C.Cl: activation energy 105 ± 2 kJ/mol, ΔE = 15 ± 2 kJ/mol
- CC1=C(C)C(Cl)CO1: activation energy 116 ± 2 kJ/mol, ΔE = 1 ± 2 kJ/mol
- C=C1OCC=C1C.Cl: activation energy 119 ± 2 kJ/mol, ΔE = 72 ± 2 kJ/mol
- C=CC(C)(Cl)C(C)=O: activation energy 206 ± 2 kJ/mol, ΔE = 24 ± 2 kJ/mol
- C=C(Cl)/C(C)=C\CO: activation energy 313 ± 2 kJ/mol, ΔE = 84 ± 2 kJ/mol
- C.Cc1ccoc1Cl: activation energy 332 ± 2 kJ/mol, ΔE = 53 ± 2 kJ/mol

C=N[C@]1(C)[C@@H]2OC[C@H]1O2
- C=N/C(C)=C\OCC=O: activation energy 181 ± 3 kJ/mol, ΔE = -25 ± 3 kJ/mol
- CC1=NC[C@@H]2OC[C@H]1O2: activation energy 201 ± 9 kJ/mol, ΔE = -147 ± 3 kJ/mol
- C=N/C(C)=C\COC=O: activation energy 245 ± 3 kJ/mol, ΔE = -123 ± 3 kJ/mol

O=C([BH2-][NH+]1C(=S)C1(F)Cl)OCS
- C=S.O=C(O)[BH2-][NH+]1C(=S)C1(F)Cl: activation energy 137 ± 4 kJ/mol, ΔE = 73 ± 4 kJ/mol
- OC1([BH2-][NH+]2C(=S)C2(F)Cl)OCS1: activation energy 230 ± 4 kJ/mol, ΔE = 117 ± 4 kJ/mol
- Cl.O=C([BH2-][N+]1=C(F)C1=S)OCS: activation energy 254 ± 4 kJ/mol, ΔE = 101 ± 4 kJ/mol

C=CC(C)C/C=N\O
- C=CN(O)C/C=C/C: activation energy 220 ± 3 kJ/mol, ΔE = 65 ± 2 kJ/mol
- C[C@H]1CC=N[C@@H]1CO: activation energy 268 ± 9 kJ/mol, ΔE = -174 ± 2 kJ/mol
- C=C=CC.C=CNO: activation energy 332 ± 2 kJ/mol, ΔE = 199 ± 2 kJ/mol
- C=CC(C)CC(=N)O: activation energy 368 ± 2 kJ/mol, ΔE = -172 ± 2 kJ/mol

CP1NC=C(Cl)O1
- C/P=[NH+]\C=C(/[O-])Cl: activation energy 113 ± 2 kJ/mol, ΔE = 65 ± 2 kJ/mol
- CP1OC1(Cl)C=N: activation energy 259 ± 9 kJ/mol, ΔE = 106 ± 2 kJ/mol